COC(=O)OCNC(C)=O with 6 partners: lowest computed barriers found (gas phase, no zero-point energy; relative to separate molecules; products in contact; closed-shell steps only)

hydrogen bromide: COC(O)(Br)OCNC(C)=O, barrier 0.90 ± 0.03 eV, ΔE 0.38 ± 0.04 eV
ozone: COC(=O)O/C=[NH+]/C(C)=O.[O-]OO, barrier 1.14 ± 0.10 eV, ΔE 0.64 ± 0.10 eV
phosphaethene: C=C(NCOC(=O)OC)OPC, barrier 1.32 ± 0.04 eV, ΔE -0.25 ± 0.04 eV
silane: COC(O[SiH3])OCNC(C)=O, barrier 1.75 ± 0.03 eV, ΔE -0.77 ± 0.03 eV
water: COC(=O)OCNC(C)(O)O, barrier 1.95 ± 0.03 eV, ΔE 0.25 ± 0.03 eV
trimethylamine: COC(O)(CN(C)C)OCNC(C)=O, barrier 3.79 ± 0.04 eV, ΔE 0.35 ± 0.04 eV